Easiest reactions found, calculated (gas phase, electronic energies; reactants and products apart; closed-shell steps only)

From C[C@@]1(Br)C(=S)[C@@H]1N

| product | barrier (kcal/mol) | reaction energy (kcal/mol) |
|---|---|---|
| C/C(Br)=C(/[S-])C=[NH2+] | 4.5 ± 0.5 | -14.9 ± 0.5 |
| C/C(Br)=C1\SC1N | 13.0 ± 0.5 | -17.3 ± 0.5 |
| C/C([C]SBr)=C/N | 19.6 ± 0.6 | -21.7 ± 0.5 |
| C/C(Br)=C(/N)C=S | 42.7 ± 0.5 | -29.1 ± 0.5 |

From C1=NOC=NS1.CC(C)C=N

| product | barrier (kcal/mol) | reaction energy (kcal/mol) |
|---|---|---|
| CC(C)/C=N/C1NSC=NO1 | 39.2 ± 0.8 | -14.9 ± 0.8 |
| CC(C)=CNC1NSC=NO1 | 41.1 ± 0.8 | -10.6 ± 0.8 |

From C#C[Si](C)(CC)CO

| product | barrier (kcal/mol) | reaction energy (kcal/mol) |
|---|---|---|
| C=C=[Si](C)CC.C=O | 51.1 ± 0.6 | 47.2 ± 0.6 |
| CC[Si](C)(O)C1=CC1 | 58.4 ± 0.6 | -19.4 ± 0.6 |
| C=C.C=C=[Si](C)CO | 63.8 ± 0.6 | 59.2 ± 0.6 |
| C=C1OC[Si]1(C)CC | 75.1 ± 0.6 | -0.6 ± 0.6 |
| CC[Si]1(C)C=COC1 | 79.8 ± 0.6 | -21.0 ± 0.6 |
| C[Si]1(CO)C=CCC1 | 80.7 ± 2.1 | -21.9 ± 0.6 |

From CCC1(S)CC=C(C)S1

| product | barrier (kcal/mol) | reaction energy (kcal/mol) |
|---|---|---|
| CCC12CC[C-](C)[S+]1S2 | 32.4 ± 0.6 | 22.1 ± 0.6 |
| CCC(=S)C/C=C(/C)S | 41.3 ± 0.6 | 14.9 ± 0.6 |
| CCC(=[SH+])C/C=C(/C)[S-] | 53.2 ± 2.1 | 51.6 ± 0.7 |
| CC/C(S)=C\CC(C)=S | 76.2 ± 0.6 | 16.7 ± 0.6 |
| CC.CC1=CCC(=S)S1 | 83.5 ± 0.6 | 11.8 ± 0.6 |

From C[C@@H]1[C@H]2C(=S)[C@@H]12.Cc1occc1F

| product | barrier (kcal/mol) | reaction energy (kcal/mol) |
|---|---|---|
| C[C@@H]1[C@@H]2[C@H]1[C@@]21S[C@@H]2C=C(F)[C@@]1(C)O2 | 15.9 ± 0.9 | -11.2 ± 0.9 |
| C[C@@H]1[C@H]2C(=S)[C@@]12[C@@]1(C)OCC=C1F | 49.3 ± 0.9 | -8.9 ± 0.9 |
| C[C@@H]1C2=C(S[C@]3(C)OC=C[C@H]3F)[C@H]21 | 51.8 ± 1.0 | 21.1 ± 0.9 |
| C[C@@]1(C[C@@H]2[C@H]3C(=S)[C@@H]23)OCC=C1F | 61.4 ± 0.9 | -3.6 ± 0.9 |
| C[C@@H]1O[C@@H]([C@]2(C)[C@@H]3C(=S)[C@@H]32)C=C1F | 63.0 ± 0.9 | -10.3 ± 0.9 |

From C[C@@H]1CNC[C@H]1[C@@H](C)O

| product | barrier (kcal/mol) | reaction energy (kcal/mol) |
|---|---|---|
| C=C[C@@H]1CNC[C@H]1C.O | 69.1 ± 0.6 | 14.8 ± 0.6 |
| C/C=C1/CNCC1C.O | 72.0 ± 0.6 | 12.5 ± 0.6 |
| CC1CCNC1.CC=O | 89.7 ± 0.6 | 15.2 ± 0.6 |
| C=NC[C@@H](C)C[C@@H](C)O | 106.0 ± 0.6 | 12.2 ± 0.6 |
| C=NC[C@H](CC)[C@@H](C)O | 106.2 ± 0.6 | 11.2 ± 0.6 |
| C=CCNCCC(C)O | 111.0 ± 0.7 | 18.6 ± 0.6 |

From CS[C@@](C)(F)[C@@H](S)OC=O

| product | barrier (kcal/mol) | reaction energy (kcal/mol) |
|---|---|---|
| CSC(C)(F)C=S.O=CO | 31.4 ± 0.7 | 12.3 ± 0.7 |
| CS[C@@](C)(F)[C@@H]1O[C@@H](O)S1 | 52.2 ± 0.7 | 16.8 ± 0.7 |
| C=C(SC)C(S)OC=O.F | 62.5 ± 0.7 | 15.3 ± 0.7 |

From C=C1C(C)=C(N)NC1CC

| product | barrier (kcal/mol) | reaction energy (kcal/mol) |
|---|---|---|
| C=C1C(C)=C([NH-])[NH2+]C1CC | 57.8 ± 0.7 | 31.3 ± 0.7 |
| C=C1C(C)=C([NH3+])[N-]C1CC | 64.6 ± 0.7 | 51.0 ± 0.7 |
| C=C1[C@@H](C)C(=N)N[C@@H]1CC | 71.7 ± 0.7 | -1.2 ± 0.7 |
| CCC1N=C(N)C(C)=C1C | 79.6 ± 0.7 | -12.2 ± 0.7 |

From CNC1=C(O)COC(N)C1

| product | barrier (kcal/mol) | reaction energy (kcal/mol) |
|---|---|---|
| CNC(/C=C\N)=C(\O)CO | 64.0 ± 0.7 | 13.7 ± 0.7 |
| CN/C(CC=N)=C(\O)CO | 65.1 ± 0.7 | 15.0 ± 0.7 |
| CN[C@@H]1C[C@H]2N[C@]1(O)CO2 | 72.2 ± 0.7 | 1.9 ± 0.7 |
| C/N=C1\CC(N)OCC1=O.[H][H] | 73.8 ± 0.7 | 31.2 ± 0.7 |
| CN/C(C)=C(\O)COC=N | 102.1 ± 0.7 | 10.0 ± 0.7 |

From CO/C(C)=C(/NO)SC#CCl

| product | barrier (kcal/mol) | reaction energy (kcal/mol) |
|---|---|---|
| C=C(OC)C(=N)SC#CCl.O | 35.5 ± 2.2 | -28.8 ± 0.8 |
| CO/C(C)=C(/[N-]O)[S+]=C=CCl | 36.5 ± 0.8 | 27.3 ± 2.1 |

From C[C@@]12OC(=O)[C@]1(F)O2

| product | barrier (kcal/mol) | reaction energy (kcal/mol) |
|---|---|---|
| CC(=O)C(=O)F.[C-]#[O+] | 10.3 ± 0.6 | -41.3 ± 0.6 |
| CC(=O)C1(F)OC1=O | 25.2 ± 0.6 | -13.7 ± 0.6 |
| CC(=O)OC(F)=C=O | 27.7 ± 0.6 | -8.9 ± 0.6 |

From N[C@@H]1[C@H]2CN1C[C@@]2(O)CS

| product | barrier (kcal/mol) | reaction energy (kcal/mol) |
|---|---|---|
| C=NCC(O)(/C=C/N)CS | 40.2 ± 0.7 | -5.4 ± 0.7 |
| N=C[C@H]1CNC[C@@]1(O)CS | 75.9 ± 0.7 | -18.1 ± 0.7 |
| CS.N[C@@H]1[C@H]2CN1CC2=O | 91.9 ± 0.7 | 13.4 ± 0.7 |